Calculated reaction path (gas phase, electronic energies; ±0.6 kcal/mol)

COCNOC(=O)Br → COC=N.O=C(O)Br

14
reactant, positions in Å
C 1.17 -0.76 -1.79
O 0.33 0.20 -1.17
C 0.66 0.37 0.18
N -0.24 1.28 0.83
O -1.58 0.72 0.79
C -1.82 -0.04 1.86
O -1.07 -0.38 2.71
Br -3.66 -0.55 1.78
H 1.06 -1.74 -1.33
H 0.87 -0.82 -2.83
H 2.22 -0.46 -1.73
H 1.66 0.81 0.29
H 0.64 -0.59 0.72
H -0.37 2.08 0.22

14
transition state, 36.7 kcal/mol above the reactant
C 1.59 -0.86 -1.19
O 0.81 0.34 -1.14
C 0.57 0.75 0.15
N -0.37 1.70 0.33
O -2.12 0.82 0.50
C -2.02 -0.24 1.15
O -1.06 -1.02 1.22
Br -3.61 -0.68 2.18
H 1.06 -1.68 -0.71
H 1.74 -1.08 -2.24
H 2.56 -0.71 -0.71
H 1.46 0.96 0.76
H 0.05 -0.14 0.77
H -0.78 1.98 -0.56

14
product, -45.5 kcal/mol relative to the reactant
C 2.71 -0.42 -1.56
O 1.39 0.12 -1.47
C 0.79 -0.06 -0.29
N -0.38 0.32 -0.03
O -3.48 0.86 0.68
C -3.15 0.42 1.73
O -1.96 0.01 2.11
Br -4.40 0.21 3.19
H 2.69 -1.51 -1.45
H 3.07 -0.17 -2.56
H 3.37 0.02 -0.81
H 1.38 -0.57 0.47
H -1.34 0.13 1.32
H -0.83 0.78 -0.82

Bond lengths, start to saddle to product (Å; atoms in order): C3–H13 1.09, 1.20, 2.68; N4–O5 1.45, 1.96, 3.22; O7–H13 2.63, 1.49, 1.01


N/C(O)=C\C(CO)CBr → [NH3+]/C([O-])=C\C(CO)CBr ([1,3] hydrogen shift)

19
reactant, positions in Å
N 1.87 -1.41 -0.04
C 1.53 -0.38 0.83
O 2.50 -0.14 1.77
C 0.43 0.37 0.81
C -0.78 0.08 -0.03
C -0.70 0.70 -1.42
O 0.30 -0.03 -2.14
C -2.04 0.60 0.64
Br -2.40 -0.33 2.31
H 1.97 -2.31 0.41
H 1.28 -1.45 -0.86
H 3.33 -0.43 1.39
H 0.40 1.23 1.47
H -0.89 -1.00 -0.17
H -0.43 1.75 -1.35
H -1.66 0.61 -1.93
H 0.51 0.45 -2.94
H -2.92 0.44 0.03
H -1.96 1.65 0.90

19
transition state, 37.3 kcal/mol above the reactant
N 1.90 -1.33 0.08
C 1.60 -0.13 0.91
O 2.76 0.05 1.48
C 0.41 0.49 0.92
C -0.75 0.07 0.06
C -0.67 0.67 -1.34
O 0.44 0.06 -2.01
C -2.07 0.48 0.68
Br -2.41 -0.47 2.34
H 1.43 -2.18 0.39
H 1.74 -1.17 -0.91
H 2.94 -1.01 0.66
H 0.31 1.37 1.54
H -0.76 -1.02 -0.06
H -0.53 1.75 -1.27
H -1.59 0.46 -1.89
H 0.61 0.55 -2.82
H -2.91 0.24 0.03
H -2.10 1.53 0.93

19
product, 18.8 kcal/mol relative to the reactant
N 1.84 -1.27 0.10
C 1.66 0.06 1.09
O 2.71 0.26 1.69
C 0.42 0.57 0.97
C -0.68 0.07 0.08
C -0.62 0.63 -1.34
O 0.49 0.02 -2.00
C -2.05 0.44 0.65
Br -2.40 -0.51 2.31
H 1.32 -2.07 0.44
H 1.55 -1.04 -0.86
H 2.84 -1.47 0.15
H 0.22 1.44 1.58
H -0.67 -1.02 -0.02
H -0.49 1.72 -1.31
H -1.53 0.40 -1.90
H 0.69 0.51 -2.80
H -2.86 0.17 -0.01
H -2.10 1.50 0.90

Changing bonds at start, saddle and product (Å; atoms numbered as listed): O3–H12 0.96, 1.35, 2.31; N1–H12 2.27, 1.23, 1.01


C=C(OC)N(C)N(C)C → C/N=C(\C)OC.C=NC

23
reactant, positions in Å
C -0.24 2.03 0.81
C -0.11 0.70 0.83
O 0.54 -0.01 1.78
C 1.25 0.75 2.75
N -0.68 -0.17 -0.10
C -1.58 0.43 -1.07
N 0.24 -1.12 -0.61
C -0.41 -2.39 -0.82
C 0.95 -0.64 -1.78
H 0.12 2.65 1.63
H -0.74 2.52 -0.00
H 0.57 1.34 3.36
H 1.76 0.02 3.37
H 1.97 1.41 2.27
H -2.00 -0.35 -1.69
H -2.38 0.93 -0.54
H -1.08 1.16 -1.72
H 0.35 -3.12 -1.11
H -0.87 -2.71 0.10
H -1.16 -2.37 -1.62
H 1.38 0.33 -1.57
H 0.32 -0.57 -2.68
H 1.76 -1.34 -2.00

23
transition state, 46.6 kcal/mol above the reactant
C -0.03 1.63 0.48
C -0.33 0.39 1.06
O 0.38 -0.12 2.09
C 1.39 0.70 2.66
N -1.14 -0.49 0.52
C -2.03 0.01 -0.51
N 0.57 -1.33 -0.77
C -0.29 -2.12 -1.61
C 1.11 -0.22 -1.36
H 0.69 2.30 0.92
H -0.75 2.07 -0.19
H 0.99 1.63 3.04
H 1.81 0.12 3.48
H 2.18 0.91 1.94
H -2.63 -0.82 -0.89
H -2.72 0.75 -0.09
H -1.52 0.47 -1.36
H 0.34 -2.83 -2.14
H -1.00 -2.67 -1.00
H -0.83 -1.53 -2.37
H 0.73 0.75 -0.72
H 0.85 -0.02 -2.41
H 2.18 -0.11 -1.16

23
product, -15.6 kcal/mol relative to the reactant
C -0.11 1.65 0.78
C -0.77 0.30 0.87
O -0.29 -0.56 1.82
C 1.00 -0.32 2.36
N -1.75 -0.13 0.20
C -2.34 0.73 -0.80
N 1.32 -0.74 -1.06
C 0.84 -2.11 -0.94
C 1.15 -0.17 -2.18
H -0.21 2.18 1.72
H -0.57 2.24 -0.00
H 1.04 0.63 2.90
H 1.17 -1.13 3.06
H 1.76 -0.33 1.58
H -3.17 0.20 -1.27
H -2.74 1.66 -0.38
H -1.63 1.00 -1.59
H 1.67 -2.75 -0.66
H 0.09 -2.14 -0.15
H 0.39 -2.48 -1.87
H 0.95 1.54 0.56
H 0.68 -0.66 -3.03
H 1.49 0.85 -2.31

Bond lengths, start to saddle to product (Å; atoms in order): N5–N7 1.42, 2.30, 3.37; C9–H21 1.09, 1.22, 3.23; C1–H21 3.35, 1.67, 1.09